Calculated reactions (electronic energies, gas phase; relative to separate molecules; closed-shell steps only)

reactant: OCCCNPS
product: OCCC[NH2+]P[S-]
barrier: 30.6 ± 0.5 kcal/mol

reactant: OCCCNPS
product: OCCCNP=S.[H][H]
barrier: 55.0 ± 0.5 kcal/mol

reactant: OCCCNPS
product: OCCCN=P.S
barrier: 59.2 ± 0.5 kcal/mol

reactant: OCCCNPS
product: C=CCNPS.O
barrier: 72.1 ± 0.5 kcal/mol

reactant: OCCCNPS
product: C=CCO.NPS
barrier: 78.5 ± 0.5 kcal/mol

reactant: OCCCNPS
product: O=CCCNPS.[H][H]
barrier: 92.1 ± 0.5 kcal/mol

reactant: C=C=C1OC2=NC1C=C2
product: C=C=C1C2C=CC(=O)N12
barrier: 21.4 ± 2.1 kcal/mol

reactant: C=C=C1OC2=NC1C=C2
product: C=C=C1O[C@@]23C=C[C@@]12N3
barrier: 51.5 ± 2.1 kcal/mol

reactant: CC=C=C(N)S.C[C@@H]1C[C@H](F)O1
product: CC=C=C(S)N[C@@H](F)C[C@@H](C)O
barrier: 60.8 ± 0.9 kcal/mol

reactant: C=CSSC(C)OCSC
product: CC=S.CSCOC(C)=S
barrier: 42.5 ± 0.7 kcal/mol

reactant: C=CSSC(C)OCSC
product: CSCOC(C)SCC=S
barrier: 54.4 ± 2.1 kcal/mol

reactant: C=CSSC(C)OCSC
product: CC=S.CSCOCC=S
barrier: 55.2 ± 0.7 kcal/mol

reactant: C=CSSC(C)OCSC
product: C=COCSC.C=CSS
barrier: 56.5 ± 0.7 kcal/mol

reactant: C=CSSC(C)OCSC
product: C=CSSC=C.CSCO
barrier: 70.7 ± 0.7 kcal/mol

reactant: C=CC(=O)C(N)(S)/C=C/C
product: C=CC(=O)C([NH3+])([S-])/C=C/C
barrier: 32.1 ± 0.7 kcal/mol

reactant: C=CC(=O)C(N)(S)/C=C/C
product: C/C=C/C(N)=S.CC=C=O
barrier: 49.9 ± 0.7 kcal/mol

reactant: C=CC(=O)C(N)(S)/C=C/C
product: C=CC(=O)[C@@]1(N)S[C@H]1CC
barrier: 55.5 ± 0.7 kcal/mol

reactant: C=CC(=O)C(N)(S)/C=C/C
product: CC=C=C(N)S.CC=C=O
barrier: 74.9 ± 0.7 kcal/mol

reactant: C=C1OCC[C@@H](C)[C@H]1N
product: C=C[C@@H](C)[C@@H](N)C(C)=O
barrier: 61.2 ± 0.6 kcal/mol

reactant: C=C1OCC[C@@H](C)[C@H]1N
product: C=C[C@@H](C)[C@@H](N)C(=C)O
barrier: 79.1 ± 0.6 kcal/mol

reactant: C=C1OCC[C@@H](C)[C@H]1N
product: C#C[C@H](N)[C@H](C)CCO
barrier: 86.0 ± 0.6 kcal/mol

reactant: C=C1OCC[C@@H](C)[C@H]1N
product: C=C=C(N)C(C)CCO
barrier: 86.4 ± 0.6 kcal/mol

reactant: C=C1OCC[C@@H](C)[C@H]1N
product: C=C[C@H](N)[C@H](C)CC=O
barrier: 101.2 ± 0.7 kcal/mol

reactant: C=C1C[C@@H]2CN2[C@H]1Cl
product: C=C1C=NCC(Cl)C1
barrier: 50.2 ± 0.6 kcal/mol

reactant: C=C1C[C@@H]2CN2[C@H]1Cl
product: C/C(=C/Cl)CC1C=N1
barrier: 62.1 ± 0.6 kcal/mol

reactant: C=C1C[C@@H]2CN2[C@H]1Cl
product: C[C@]12C[C@@H]3[C@H]1N3[C@H]2Cl
barrier: 99.2 ± 0.6 kcal/mol

reactant: FC1=N[C@@H]2[C@@H](F)[C@H]12
product: FC1=CC(F)C=N1
barrier: 30.2 ± 2.1 kcal/mol

reactant: FC1=N[C@@H]2[C@@H](F)[C@H]12
product: FC1=N[C]C(F)C1
barrier: 48.5 ± 0.5 kcal/mol

reactant: FC1=N[C@@H]2[C@@H](F)[C@H]12
product: FC1=CC(F)[C]N1
barrier: 71.6 ± 0.5 kcal/mol

reactant: FC1=N[C@@H]2[C@@H](F)[C@H]12
product: F/C=C1\C=NC1F
barrier: 74.3 ± 0.6 kcal/mol

reactant: SNC#CC1CSN1
product: [S-][NH+]=C=CC1CSN1
barrier: 42.5 ± 0.6 kcal/mol

reactant: SNC#CC1CSN1
product: NSCC=C=C=NS
barrier: 44.3 ± 0.6 kcal/mol

reactant: SNC#CC1CSN1
product: C=S.N=CC#CNS
barrier: 49.2 ± 2.1 kcal/mol

reactant: SNC#CC1CSN1
product: SNC1=C2CC2NS1
barrier: 58.3 ± 2.1 kcal/mol

reactant: SNC#CC1CSN1
product: C1SNC1C1=[SH]2=NC12
barrier: 69.1 ± 0.6 kcal/mol

reactant: CNCC(F)=C(O)O
product: C=C(F)C(=O)O.CN
barrier: 17.8 ± 0.6 kcal/mol

reactant: CNCC(F)=C(O)O
product: CNCC(F)=C=O.O
barrier: 56.7 ± 0.6 kcal/mol

reactant: CC(=O)CNNS
product: CC1(O)CNNS1
barrier: 35.4 ± 0.5 kcal/mol

reactant: CC(=O)CNNS
product: CC(=O)CN=N.S
barrier: 36.8 ± 0.5 kcal/mol

reactant: CC(=O)CNNS
product: CC(=O)C=N.NS
barrier: 62.0 ± 0.5 kcal/mol

reactant: NO[C@@H]1C[C@H](Br)[Si@]1(N)O
product: N.N[Si@@]1(O)OC=C[C@@H]1Br
barrier: 25.2 ± 0.7 kcal/mol

reactant: NO[C@@H]1C[C@H](Br)[Si@]1(N)O
product: NOC(CCBr)[Si](N)=O
barrier: 54.9 ± 0.6 kcal/mol

reactant: NO[C@@H]1C[C@H](Br)[Si@]1(N)O
product: N.N[Si@@]1(O)C(=O)C[C@@H]1Br
barrier: 63.9 ± 0.6 kcal/mol